Calculated start, saddle point and product (gas phase, no zero-point energy; from a machine-learned potential, ±2 kJ/mol)

CN1C[B-](C)(BS)[NH2+]1 → C=NC.CB(N)BS (retro-[2+2] cycloaddition)

Start (Å)
C -1.181 -1.591 -0.864
B -0.834 -0.180 -0.182
B -1.970 1.039 -0.469
S -1.914 2.333 -1.701
C -0.153 -0.195 1.312
N 0.975 0.614 0.792
C 2.303 0.221 1.213
N 0.742 0.309 -0.606
H -2.102 -1.997 -0.439
H -1.344 -1.519 -1.943
H -0.403 -2.343 -0.697
H -2.995 1.112 0.144
H -0.748 2.062 -2.306
H 0.193 -1.186 1.634
H -0.637 0.301 2.151
H 3.056 0.824 0.703
H 2.501 -0.844 1.025
H 2.381 0.402 2.282
H 1.311 -0.474 -0.928
H 0.920 1.119 -1.191

Saddle point (Å), 129 kJ/mol above the start
C -0.716 -1.467 -0.715
B -0.622 0.059 -0.258
B -2.018 0.995 -0.495
S -2.169 2.091 -1.891
C -0.211 0.075 1.504
N 0.989 0.598 1.130
C 2.106 -0.323 1.185
N 0.723 0.680 -0.827
H -1.559 -1.997 -0.272
H -0.840 -1.501 -1.804
H 0.190 -2.040 -0.487
H -3.001 0.980 0.184
H -0.961 1.876 -2.443
H -0.233 -0.956 1.853
H -0.860 0.775 2.014
H 2.932 0.055 0.589
H 1.846 -1.340 0.881
H 2.399 -0.348 2.237
H 1.295 0.129 -1.451
H 0.808 1.668 -1.007

Product (Å), -140 kJ/mol from the start
C -0.440 -1.496 -1.275
B -0.269 0.075 -1.248
B -1.597 1.104 -1.049
S -2.178 2.190 -2.330
C -0.565 0.044 2.346
N 0.584 0.576 2.356
C 1.708 -0.291 2.061
N 1.009 0.616 -1.424
H -0.940 -1.848 -0.369
H -1.083 -1.799 -2.104
H 0.505 -2.034 -1.371
H -2.272 1.175 -0.068
H -1.278 1.909 -3.283
H -0.725 -1.016 2.126
H -1.435 0.656 2.555
H 2.234 0.109 1.196
H 1.410 -1.325 1.854
H 2.396 -0.276 2.903
H 1.826 0.042 -1.546
H 1.208 1.600 -1.404

Bond lengths, start to saddle to product (Å; atoms in order): B2-C5 1.64, 1.81, 3.61; N6-N8 1.45, 1.98, 3.80